Calculated reactions, lowest barriers found (electronic energies, gas phase; products apart, ions in contact; closed-shell steps only)

product, barrier, reaction energy (kcal/mol)

From COc1ccc(C(=O)CC=O)cc1
COc1ccc(/C(O)=C/C=O)cc1	55.3 ± 0.5	-4.0 ± 0.5
COc1ccc(C(=O)/C=C\O)cc1	70.1 ± 0.5	-4.7 ± 0.5
C=C=O.COc1ccc([C]O)cc1	102.9 ± 0.7	+80.2 ± 0.5
C=O.O=CCC(=O)c1ccccc1	105.5 ± 0.6	+14.6 ± 0.5


From NC(=O)C(=O)CC(=O)Cl
NC(=O)C(=O)/C=C(\O)Cl	36.1 ± 0.6	+3.4 ± 0.6
O=C1CC(=O)C(=O)[NH2+]1.[Cl-]	36.7 ± 0.6	+32.9 ± 0.6
[NH2+]=C(O)/C([O-])=C/C(=O)Cl	38.9 ± 0.6	+28.5 ± 0.7
Cl.NC(=O)C(=O)C=C=O	45.5 ± 0.6	+14.4 ± 0.6
N=C(O)C(=O)CC(=O)Cl	51.1 ± 0.6	+13.8 ± 0.6
NC(=O)/C(O)=C/C(=O)Cl	65.8 ± 0.6	-2.6 ± 0.6


From C=CC(=O)CC(=O)c1ccc(Cl)cc1
C=C[C@@]12CC(=O)C3=C[C@@H](O1)C(Cl)=C[C@H]32	68.5 ± 1.0	+56.1 ± 1.0


From O=C(S)CC(=O)B(O)O
C=C(O)B(O)O.O=C=S	27.8 ± 0.6	-3.3 ± 0.6
O=C(CC(O)=S)B(O)O	38.0 ± 0.6	+3.7 ± 0.6
O=C1CC(O)(S)OB1O	47.8 ± 0.6	+11.8 ± 0.6


From CC(=O)CC(=O)CC(=O)F
CC1(O)CC(=O)C=C(F)O1	33.2 ± 0.7	+9.3 ± 0.7
CC(=O)CC(=O)/C=C(\O)F	36.2 ± 0.7	+7.1 ± 0.7
CC1=CC(=O)CC(O)(F)O1	39.5 ± 0.7	+0.8 ± 0.7
CC(=O)C/C(O)=C\C(=O)F	59.3 ± 0.7	+1.1 ± 0.7
C=C(O)CC(=O)F.C=C=O	59.8 ± 0.7	+37.9 ± 0.7
CC(=O)CC(=O)C=C=O.F	61.0 ± 0.7	+24.0 ± 0.7
CC(=O)/C=C(/O)CC(=O)F	62.9 ± 0.7	+4.7 ± 0.7
C/C(O)=C\C(=O)CC(=O)F	63.9 ± 0.7	+6.8 ± 0.7


From COCC(=O)CC(=O)C#N
COC/C(O)=C/C(=O)C#N	58.3 ± 0.7	-2.0 ± 0.7
COC/C(O)=C\C(=O)C#N	59.8 ± 0.7	-0.7 ± 0.7
CO[C@@H]1C(=O)C[C@@]1(O)C#N	61.5 ± 2.1	+8.7 ± 0.7
C=C(O)C#N.COC=C=O	62.5 ± 0.7	+44.3 ± 0.7
C=C(O)CC(=O)C#N.C=O	62.6 ± 0.7	+17.7 ± 0.7
CO/C=C1\CC(=O)C(=N)O1	74.3 ± 0.7	+4.3 ± 0.7
CO/C=C1/CC(=O)C(=N)O1	76.8 ± 0.7	+5.1 ± 0.7


From N#CCC(=O)CC(=O)S
C=C(O)CC#N.O=C=S	28.4 ± 0.6	+0.8 ± 0.6
N#CCC(=O)CC(O)=S	32.4 ± 0.6	+3.3 ± 0.6
N#C/C=C(/O)CC(=O)S	49.1 ± 0.7	+2.0 ± 0.6
N#C/C=C1\CC(O)(S)O1	52.1 ± 0.7	+25.4 ± 0.6
N#CC/C(O)=C/C(=O)S	64.9 ± 0.6	-3.6 ± 0.6
N=C1CC(=O)C=C(S)O1	66.4 ± 0.6	+8.3 ± 0.6


From N#CC(=O)CC(=O)C(=O)O
N#CC1(O)CC(=O)C(=O)O1	48.1 ± 0.7	+0.2 ± 0.7
N#CC(=O)CC(=O)O.[C-]#[O+]	59.6 ± 0.7	-2.1 ± 0.7
N#CC(=O)/C=C(/O)C(=O)O	63.1 ± 0.7	+2.7 ± 0.7
N#C/C(O)=C/C(=O)C(=O)O	65.6 ± 0.7	-5.5 ± 0.7


From CC(=O)NC(=O)CC(=O)c1ccc(C#N)cc1
CC(=O)N=C=O.CC(=O)c1ccc(C#N)cc1	84.7 ± 1.2	+13.4 ± 1.2


From O=C(CCl)CC(=O)C1CCC1
C=CC/C=C(\O)CC(=O)CCl	61.5 ± 2.1	+6.6 ± 0.8
C=C(O)CCl.O=C=C1CCC1	61.7 ± 0.8	+42.5 ± 0.8
O=C(/C=C(\O)CCl)C1CCC1	63.4 ± 0.8	-3.0 ± 0.8
OC1(CCl)CC(=C2CCC2)O1	64.9 ± 0.8	+24.0 ± 0.8
O=C(C/C(O)=C\Cl)C1CCC1	67.4 ± 0.8	+8.0 ± 0.8


From CC(=O)C(=O)CC(=O)B(O)O
CC1(O)OC(B(O)O)=CC1=O	46.5 ± 0.8	-3.8 ± 0.8
CC(=O)C1(O)CC(=O)B(O)O1	48.2 ± 0.8	+2.3 ± 0.8
CC(=O)C(=O)/C=C(\O)B(O)O	64.3 ± 0.8	-4.5 ± 0.8
CC(=O)/C(O)=C\C(=O)B(O)O	64.3 ± 0.8	+8.4 ± 0.8
C=C(O)C(=O)CC(=O)B(O)O	71.9 ± 0.8	+10.2 ± 0.8


From CC(=O)C(=O)CC(=O)CO
CC(=O)C1(O)CC(=O)CO1	37.9 ± 0.4	-6.2 ± 0.4
CC1(O)O/C(=C\O)CC1=O	44.9 ± 0.4	+5.7 ± 0.4
C=C1OC(O)(CO)CC1=O	50.2 ± 0.4	+2.4 ± 0.4
CC(=O)C1(O)C/C(=C/O)O1	59.6 ± 0.4	+21.0 ± 0.4
CC(=O)C(=O)/C=C(\O)CO	60.1 ± 0.4	-2.0 ± 0.4
CC(=O)/C(O)=C\C(=O)CO	63.9 ± 0.4	+3.2 ± 0.4
C=C(O)C(=O)CC(=O)CO	71.0 ± 0.4	+5.0 ± 0.4
C=O.CC(=O)C(C)=O.[C-]#[O+]	71.5 ± 0.4	+23.4 ± 0.4